Calculated reactions, lowest barriers found (gas phase, no zero-point energy; products apart, ions in contact; machine-learned potential, ±3 kJ/mol)

From CN/C(Br)=N/CC(C)N

| product | reaction energy (kJ/mol) | barrier (kJ/mol) | kind |
|---|---|---|---|
| CNC#[N+]CC(C)N.[Br-] | +64 | 80 | dissociation |
| Br.CN=C=NCC(C)N | +96 | 102 | loss of hydrogen bromide |
| C/N=C(\Br)NCC(C)N | +6 | 207 | [1,3] hydrogen shift |
| C=NC(Br)NC.CC=N | +134 | 269 |  |